Hydrogen transfer between molecules, calculated (gas phase, electronic energies; relative to separate molecules; products in contact; from a machine-learned potential)

(reaction energy, barrier; kcal/mol)
- NCCS.[CH2-][S+](C)C → C[S+](C)C.NCC[S-]: -11.2 ± 0.6, 2.3 ± 0.6
- COCOCN.O=[O+][O-] → COCOC=[NH2+].[O-]OO: 14.5 ± 2.1, 24.2 ± 2.1
- COCOCc1ccncc1.O=[O+][O-] → COCOCc1cc#[n+]cc1.[O-]OO: 26.1 ± 2.2, 31.8 ± 2.2
- N=C(Br)OCO.S=NCCl → N=C(Br)OC[O-].S=[NH+]CCl: 33.1 ± 2.1, 39.0 ± 2.1